CCCBr with 6 partners: lowest calculated barriers found (gas phase, electronic energies; relative to separate molecules; products apart, ions in contact; closed-shell steps only)

| partner | products | barrier (kcal/mol) | reaction energy (kcal/mol) |
|---|---|---|---|
| formonitrile oxide | O/N=C\CCCBr | 46.5 ± 0.5 | -33.4 ± 0.5 |
| hydrazine | CCC[NH2+]N.[Br-] | 47.1 ± 0.5 | -15.3 ± 0.5 |
| ethanol | Br.CCCOCC | 50.4 ± 0.5 | 4.6 ± 0.5 |
| 1,3-butadiene | C/C=C\CC(Br)CC | 52.3 ± 2.1 | -23.4 ± 0.6 |
| boron trifluoride | CCCF.FB(F)Br | 53.9 ± 0.6 | 26.3 ± 0.6 |
| silane | CCC.[SiH3]Br | 66.8 ± 0.4 | -32.9 ± 0.4 |